Calculated relative energies of isomers, kcal/mol (gas phase, electronic energies; best shapes found; from a machine-learned potential)

isomer,energy
O=C=NB(F)N1CC1,0.0
O=C=NB1CN1CF,54.3 ± 0.6
O=C=NB1CCN1F,74.7 ± 0.6
O=C=NBC/C=N/F,89.5 ± 0.6

---

isomer,energy
CC1(C)CSC(=O)C1(C)O,0.0
CC(=O)C(=O)SCC(C)C,11.6 ± 0.7
C=C(O)C(=O)SCC(C)C,17.2 ± 0.7
C=C([O-])/C(O)=[S+]/CC(C)C,63.1 ± 0.7

---

isomer,energy
BC1=C(C)C(C)OCN1,0.0
B/C(N=C)=C(\C)C(C)O,12.5 ± 0.6
[BH3-]C1=C(C)C(C)OC=[NH+]1,17.6 ± 0.6

---

isomer,energy
OC1=NC[C@@H](O)[C@@H]1O,0.0
C/N=C(\O)C(=O)CO,2.8 ± 0.6
OC1=NCOCC1O,3.8 ± 0.6
C=C(O)/C(O)=N\CO,13.5 ± 0.6
C/N=C(O)\C(O)=C/O,16.6 ± 0.6
C=N/C(O)=C(/O)CO,20.3 ± 0.6
OCC1(O)CN=C1O,22.1 ± 0.6

---

isomer,energy
C[C@@]12CC[C@@H](CCN1)N2,0.0
C[C@H]1N[C@@]2(C)CC[C@@H]1N2,3.7 ± 0.6
C=C[C@@H]1CC[C@](C)(N)N1,12.9 ± 0.6

---

isomer,energy
CNC(=S)CCC(C)S,0.0
CNC(=S)[C@H](C)[C@H](C)S,1.4 ± 0.6
C/N=C(\S)CCC(C)S,14.1 ± 0.6
CN[C@@]1(S)C[C@@H]1[C@H](C)S,29.9 ± 0.6

---

isomer,energy
CSCC1CP1N,0.0
C=C(CSC)PN,0.8 ± 0.5
CSCC1(C)NP1,9.1 ± 0.5

---

isomer,energy
CC12CSN(CC=N1)C2,0.0
CSN1C=CN=C(C)C1,8.0 ± 0.6
C=C1CN(SC)CC=N1,16.9 ± 0.6
[C-]#[N+]C(=C)CN(C)SC,38.3 ± 0.6
C=[S+]N1CC[N-]C(=C)C1,72.4 ± 2.1

---

isomer,energy
C=C(CNO)C(N)=O,0.0
CC1(C(N)=O)CN1O,6.8 ± 0.6
CC1(C(=N)O)CN1O,22.0 ± 0.6
C/C(CN=O)=C(\N)O,22.9 ± 0.6
C/C(CN=O)=C(/N)O,23.5 ± 0.6

---

isomer,energy
CC1=NCC(C=S)C1=O,0.0
C=C1NCC(C=S)=C1O,0.5 ± 0.6
C=C1NCC(C=S)C1=O,8.9 ± 0.6
C=C(C=O)N/C=C/C=S,15.3 ± 0.6
O=C1C2=NCC1CSC2,19.0 ± 0.6
C=C1NCC2=CSOC12,29.9 ± 0.7
CC1=C([O-])C(C#[S+])CN1,44.6 ± 2.1